Calculated reactions (gas phase, no zero-point energy; closed-shell steps only; ±0.6 kcal/mol)

Start: CCC(C#N)NS

| product | barrier (kcal/mol) |
|---|---|
| CCC=C=N.N=S | 60 |
| CCC1NSC1=N | 65 |
| CCC(=[NH2+])C#N.[SH-] | 76 |

---

Start: CCC(=C=O)C(N)=O

| product | barrier (kcal/mol) |
|---|---|
| CCC(=C=O)C(=N)O | 45 |
| CCC=C=O.N=C=O | 61 |
| CCC#CO.N=C=O | 62 |
| C=C.NC(O)=C=C=O | 66 |
| C=C.NC(=O)C#CO | 77 |